Calculated reactions, lowest barriers found (electronic energies, gas phase; products apart; closed-shell steps only)

CO[C@H]1N[C@]1(C)[C@H]([SiH3])ON
- CO[C@H]1N[C@]1(C)C=O.N[SiH3]: ΔE -48.1 ± 0.7 kcal/mol   Ea = 40.7 ± 0.7 kcal/mol
- CO[C@H]1N[C@]1(C)C(=O)[SiH3].N: ΔE -33.9 ± 0.7 kcal/mol   Ea = 63.9 ± 0.7 kcal/mol
- COC(=N)[C@H](C)[C@H]([SiH3])ON: ΔE -24.2 ± 0.7 kcal/mol   Ea = 66.2 ± 2.1 kcal/mol
- CO.C[C@@]1([C@H]([SiH3])ON)C=N1: ΔE 28.5 ± 0.7 kcal/mol   Ea = 67.3 ± 0.7 kcal/mol

* * *

[BH3-][S+]1CC1CC(C)=O
- BSC/C=C/C(C)=O.[H][H]: ΔE 3.4 ± 0.6 kcal/mol   Ea = 28.2 ± 0.6 kcal/mol
- BSCCCC(C)=O: ΔE -31.2 ± 0.6 kcal/mol   Ea = 41.9 ± 0.6 kcal/mol
- BSC(C)CC(C)=O: ΔE -32.4 ± 0.6 kcal/mol   Ea = 44.0 ± 0.6 kcal/mol
- [BH3-][SH+]C(=C)CC(C)=O: ΔE 9.1 ± 0.6 kcal/mol   Ea = 67.2 ± 0.6 kcal/mol
- C.O=C1[BH2-][S+]2CC2C1: ΔE -2.2 ± 0.6 kcal/mol   Ea = 76.3 ± 0.6 kcal/mol

* * *

CNC(=O)/C=C/O
- C/N=C(O)\C=C\O: ΔE 13.1 ± 0.5 kcal/mol   Ea = 44.7 ± 0.5 kcal/mol
- CNC(=O)CC=O: ΔE -6.0 ± 0.5 kcal/mol   Ea = 59.0 ± 0.5 kcal/mol
- CNC(O)=C=CO: ΔE 42.5 ± 0.5 kcal/mol   Ea = 63.4 ± 0.5 kcal/mol
- C=CO.CN=C=O: ΔE 21.2 ± 0.5 kcal/mol   Ea = 73.7 ± 0.5 kcal/mol